Calculated reaction path (electronic energies, gas phase; ±0.7 kcal/mol)

O=CC1C=CCC1.O=[N+]=O → O=C[C@H]1CC=C[C@H]1[N+](=O)O (addition)

18
reactant, positions in Å
C 0.706 -1.101 -0.671
C 1.075 -0.260 0.353
C -0.093 0.165 1.169
C -1.327 -0.484 0.474
C -0.760 -1.318 -0.697
C -0.187 1.684 1.239
O 0.469 2.394 0.518
H 1.407 -1.595 -1.333
H 2.093 0.029 0.575
H 0.030 -0.203 2.193
H -1.878 -1.109 1.170
H -2.013 0.278 0.109
H -1.179 -1.042 -1.668
H -0.958 -2.388 -0.589
H -0.906 2.097 1.959
O -0.065 1.229 -1.971
N 1.004 0.959 -1.596
O 2.131 1.205 -1.767

18
transition state, 5.5 kcal/mol above the reactant
C 0.646 -1.310 -0.620
C 1.056 -0.087 0.035
C -0.076 0.268 0.992
C -1.321 -0.520 0.502
C -0.772 -1.421 -0.607
C -0.267 1.764 1.173
O 0.511 2.562 0.722
H 1.315 -1.949 -1.187
H 2.084 -0.004 0.365
H 0.218 -0.109 1.976
H -1.750 -1.126 1.295
H -2.101 0.135 0.122
H -0.838 -0.832 -1.586
H -1.227 -2.381 -0.833
H -1.145 2.066 1.762
O -0.013 1.192 -1.762
N 1.069 0.957 -1.289
O 2.157 1.334 -1.592

18
product, -29.4 kcal/mol relative to the reactant
C 0.436 -1.400 -0.691
C 1.003 -0.185 -0.028
C -0.069 0.239 1.001
C -1.344 -0.568 0.639
C -0.843 -1.584 -0.341
C -0.358 1.719 1.092
O -0.032 2.495 0.229
H 1.014 -2.025 -1.356
H 1.999 -0.279 0.398
H 0.298 -0.103 1.969
H -1.777 -1.042 1.518
H -2.128 0.051 0.196
H -0.203 0.207 -2.014
H -1.460 -2.393 -0.706
H -0.926 2.043 1.975
O 0.443 0.933 -2.152
N 1.272 0.878 -1.123
O 2.223 1.554 -1.139

Changing bonds at start, saddle and product (Å; atoms numbered as listed): C5–H13 1.09, 1.14, 2.53; C2–N17 2.30, 1.69, 1.55; H13–O16 2.55, 2.19, 0.98


C/C=C1\O[C@H](N)[C@]1(C)NO → CCC(=O)C(C)(C=N)NO

22
reactant, positions in Å
C -2.658 -1.279 1.449
C -1.193 -1.046 1.259
C -0.689 -0.214 0.357
O -1.367 0.583 -0.548
C -0.096 1.156 -1.041
N 0.172 0.943 -2.411
C 0.684 0.253 -0.053
C 1.501 0.955 1.010
N 1.379 -0.797 -0.794
O 2.651 -0.283 -1.229
H -2.964 -1.043 2.468
H -2.920 -2.321 1.267
H -3.236 -0.660 0.767
H -0.486 -1.574 1.886
H -0.073 2.218 -0.810
H 0.050 -0.036 -2.638
H -0.423 1.505 -3.001
H 2.402 1.382 0.579
H 1.786 0.246 1.789
H 0.911 1.744 1.473
H 1.640 -1.531 -0.147
H 2.430 0.073 -2.096

22
transition state, 34.7 kcal/mol above the reactant
C -2.595 -1.547 0.717
C -1.168 -1.175 0.425
C -0.737 0.116 0.605
O -1.403 1.157 0.879
C 0.301 1.166 -1.173
N -0.332 0.442 -2.023
C 0.700 0.503 0.116
C 1.373 1.479 1.063
N 1.510 -0.662 -0.235
O 2.789 -0.157 -0.698
H -2.748 -1.824 1.762
H -2.921 -2.390 0.107
H -3.247 -0.696 0.518
H -0.438 -1.959 0.272
H 0.511 2.203 -1.405
H -0.664 -0.468 -1.636
H -0.715 0.825 -2.872
H 2.281 1.891 0.627
H 1.633 0.961 1.985
H 0.668 2.271 1.306
H 1.732 -1.130 0.639
H 2.973 -0.734 -1.444

22
product, -9.6 kcal/mol relative to the reactant
C -2.676 -1.435 0.446
C -1.202 -1.280 0.121
C -0.634 0.016 0.647
O -1.173 0.652 1.521
C 0.463 0.995 -1.358
N -0.714 1.180 -1.799
C 0.702 0.508 0.052
C 1.279 1.651 0.880
N 1.590 -0.667 -0.012
O 2.876 -0.233 -0.497
H -2.845 -1.411 1.521
H -3.053 -2.378 0.056
H -3.250 -0.623 0.002
H -0.614 -2.088 0.566
H 1.370 1.201 -1.930
H -1.015 -1.332 -0.950
H -0.689 1.544 -2.749
H 2.223 1.978 0.451
H 1.448 1.317 1.903
H 0.581 2.483 0.910
H 1.789 -0.935 0.949
H 3.052 -0.869 -1.194

Bond lengths, start to saddle to product (Å; atoms in order): O4–C5 1.48, 2.67, 3.33; N6–H16 1.01, 1.04, 2.67; C2–H16 4.21, 2.24, 1.09